Loss of propene, calculated (gas phase, electronic energies; products apart; closed-shell steps only; machine-learned potential, ±0.6 kcal/mol)

(reaction energy, barrier; kcal/mol)
- CCCSC(O)=C=NO → C=CC.O/N=C/C(O)=S: -11, 36
- C=C=NC(C)C → C=CC.CC#N: -5, 39
- CCCSC(=C=O)OC → C=CC.COC(=S)C=O: 2, 42
- C=CCC(O)CCC → C=CC.CCCC=O: 14, 46
- C#CN(CCC)OC → C=C=NOC.C=CC: 4, 48
- C=C(Cl)P(CC)CCC → C=CC.CC/P=C(/C)Cl: 26, 50
- C=C(Cl)P(CC)CCC → C=CC.CC/P=C(\C)Cl: 29, 52
- CCCO[SiH](C)OC#N → C=CC.C[SiH](O)OC#N: 14, 63
- CC(C)CC(=N)C(C)O → C=C(N)C(C)O.C=CC: 30, 65
- CCCSSC=O → C=CC.O=CSS: 26, 74
- CC(C)N(N)CF → C=CC.NNCF: 28, 75
- CCC[C@]1(F)OC[C@@H](C)O1 → C=CC.CCCOC(=O)F: 17, 97